Isomers by computed energy, kcal/mol (gas phase, no zero-point energy; best shapes found; from a machine-learned potential, ±0.7 kcal/mol)

CC1COCCN1C < CC(C)N(C)CC=O < CCOC/C(C)=N\C
0.0, 4.1, 9.5

CNC[Si]1(OC#CF)CS1 < C[NH+]1C[Si]2(CS2)O/C1=[C-]/F < CNC[SiH](C=S)OC#CF < CN/C=[Si](\CS)OC#CF < CNC[Si]1(OC#CF)[CH-][SH+]1
0.0, 6.9, 21.7, 39.5, 53.3